Isomers, calculated energies in kJ/mol (electronic energies, gas phase; best shapes found)

isomer,energy
CO[C@@](C)(Br)[C@@](C)(Br)SC,0
CO[C@H](C)[C@@](C)(Br)SCBr,19 ± 3
COC(C)(C)C(Br)(Br)SC,34 ± 3

---

isomer,energy
CC(C)/C=C1\CN(C)O1,0
CC(C)C#CCN(C)O,23 ± 3
CC(C)=C=[C-]C[NH+](C)O,249 ± 3

---

isomer,energy
C[C@@H]1COC(=O)[C@H]1O,0
CC/C=C(/O)C(=O)O,13 ± 1
CC1COC(O)=C1O,118 ± 1

---

isomer,energy
C=C(C#CCC)CC(Cl)C#N,0
CCC1=C=C(C)CC(Cl)=C=N1,171 ± 3
CC/C(=N/C#CCl)C1=C(C)C1,226 ± 3

---

isomer,energy
C=C1CN(N)CCN1,0
C=C(C)NC/C=N/N,8 ± 2
C=CN(N)CC(C)=N,26 ± 2
C=NC(=C)CN(C)N,89 ± 2
CC1=[NH+]CCN([NH-])C1,178 ± 2
C=C1CN(N)[CH-]C[NH2+]1,312 ± 2

---

isomer,energy
O=C1OC2(F)CC2=NS1,0
O=C(F)S/N=C1/CC1=O,20 ± 3
O=C1O[C@@]23C[C@]2(F)N3S1,95 ± 3
O=C1OC2=C(C2)N(F)S1,300 ± 3

---

isomer,energy
CB[C@@H](C)[C@@H](C)[C@](N)(F)CC,0
CB[C@@H](C)[C@](F)(CC)[C@@H](C)N,30 ± 3
CCC1(F)C([NH3+])C[BH-](C)C1C,111 ± 3

---

isomer,energy
C/C=C/C(Cl)=C\C,0
C=C/C(Cl)=C/CC,5 ± 2
CCC1CC=C1Cl,43 ± 2
C/C=C(/Cl)C1CC1,47 ± 2

---

isomer,energy
CP1CCCC1=O,0
CP1CC=CC1O,57 ± 2
CP1C=CCC1O,60 ± 2
C=CCP(C)C=O,104 ± 2
C=CCC1OP1C,114 ± 2
C=CCO/C=P\C,184 ± 2

---

isomer,energy
N=C1C=NCC1=S,0
C=C([S-])C(=[NH2+])C#N,62 ± 9
NC1=C=NCC1=S,183 ± 9
NC1=C=NC=C1S,256 ± 9